Isomers by computed energy, kcal/mol (gas phase, electronic energies; best shapes found; machine-learned potential, ±0.5 kcal/mol)

C=C/N=C/C=C=O < C=CNC=C=C=O < C=CN1C=CC1=O < C=C/N=C/C#CO < C=C=NC1C=C1O
0.0, 8.0, 11.2, 34.6, 51.2